Calculated reaction energies (gas phase, no zero-point energy; products apart; from a machine-learned potential, ±0.5 kcal/mol)

Reactant: COCC(C)[SiH2]C
Product: C=CC.CO[SiH2]C
Reaction energy: -8.8 kcal/mol

Reactant: COCC(C)[SiH2]C
Product: C[C@H]1COC[Si@H]1C.[H][H]
Reaction energy: 15.7 kcal/mol

Reactant: COCC(C)[SiH2]C
Product: C/C=C\OC.C[SiH3]
Reaction energy: 27.4 kcal/mol

Reactant: COCC(C)[SiH2]C
Product: CC[SiH2]C(C)CO
Reaction energy: -6.0 kcal/mol

Reactant: COCC(C)[SiH2]C
Product: COCC[SiH](C)C
Reaction energy: -11.4 kcal/mol